Isomers by computed energy, kcal/mol (gas phase, electronic energies; best shapes found; machine-learned potential)

CCC[C@@H]1C[C@@H](O)CN1  0
CCCC(C)NCC=O  7 ± 1
CCC/C=[NH+]/CC(C)[O-]  65 ± 1

C[C@@H]1SC[C@H]1CO  0
C=CC(CO)CS  4 ± 1
C[C@@H]1OC[C@H]1CS  10 ± 1

CC[C@@]1(O)CC[C@@H](O)S1  0
CCC(O)(CC)SC=O  4 ± 1
CC[C@@]1(S)CC[C@@H](O)O1  4 ± 1
CCC(O)(S)CCC=O  11 ± 1
CCC(O)(S)C/C=C/O  20 ± 1

C/C=C1\C=CO[SiH2]1  0
CCC1C=C[O+]=[Si-]1  12 ± 1
CCc1cco[siH]1  18 ± 1

CC(=P)C=C=CC#N  0
C[C@@H]1P[C@H]1C#CC#N  0
C/C(P)=C/C#CC#N  1 ± 1
C=C(P)C=C=CC#N  4 ± 1

C[C@@H]1[C@]2(N)C(=O)C[C@]12C  0
C[C@@H]1O[C@]2([C]N)C[C@]12C  48 ± 2
C[C@@H]1OC2=C(N)[C@]1(C)C2  79 ± 2

C#CC(=S)/C=C(\C)O  0
C#C/C(S)=C\C(=C)O  5 ± 1
C=C1C(S)=C1C(C)=O  12 ± 1
C#CC(S)=C=C(C)O  21 ± 1

O=CC1(Cl)CN=CO1  0
[C-]#[N+]CC(O)(Cl)C=O  16 ± 1
[C-]#[N+]CC(O)(Cl)[C]O  66 ± 1

C=C(C=O)/N=C/C=O  0
C=C(C=O)/N=C\C=O  5 ± 1
O=CC1=NC(C=O)C1  7 ± 1
O=CO/C=C1\CC=N1  9 ± 1
O=CC1=N/C(=C/O)C1  13 ± 1
O=CC1=C[C@@H]2[C@H](O)N12  39 ± 1

C1C[C@H]2CO[C@@H](N1)O2  0
C=N[C@@H]1OC[C@H](C)O1  15 ± 1
C/N=C\OC(C)C=O  15 ± 1
CC/N=C\OCC=O  18 ± 1
C=CCOC(O)N=C  28 ± 1
[CH]N[C@@H]1OC[C@H](C)O1  51 ± 1